CC(=O)Br with 9 partners: lowest computed barriers found (gas phase, no zero-point energy; reactants and products apart; from a machine-learned potential)

- aniline → Br.CC(=O)Nc1ccccc1 (barrier 9.1 ± 0.8 kcal/mol, reaction energy -8.7 ± 0.8 kcal/mol)
- hydroxyborane → CC(=O)[OH+][BH2-]Br (barrier 15.2 ± 0.4 kcal/mol, reaction energy -2.4 ± 0.4 kcal/mol)
- methanethiol → Br.CSC(C)=O (barrier 16.3 ± 0.4 kcal/mol, reaction energy -6.2 ± 0.5 kcal/mol)
- 1-methoxybutadiene → CO[C@H]1C=CC[C@](C)(Br)O1 (barrier 21.4 ± 0.7 kcal/mol, reaction energy -20.4 ± 0.7 kcal/mol)
- N,N-dimethylvinylamine → C=C(Br)OC(C)N(C)C (barrier 23.3 ± 0.6 kcal/mol, reaction energy +4.2 ± 0.6 kcal/mol)
- hydrogen fluoride → Br.CC(=O)F (barrier 24.1 ± 0.4 kcal/mol, reaction energy -2.2 ± 0.4 kcal/mol)
- hydrogen chloride → Br.CC(=O)Cl (barrier 24.1 ± 0.4 kcal/mol, reaction energy +1.2 ± 0.4 kcal/mol)
- hydrogen sulfide → Br.CC(=O)S (barrier 25.7 ± 0.4 kcal/mol, reaction energy -1.0 ± 0.4 kcal/mol)
- hydrogen bromide → CC(O)(Br)Br (barrier 34.4 ± 0.4 kcal/mol, reaction energy -0.7 ± 0.4 kcal/mol)